Computed activation energies (electronic energies, gas phase)

COCCOS(=O)(=O)OC
1. C=COC.COS(=O)(=O)O; activation energy 45.2 ± 0.8 kcal/mol
2. C=COS(=O)(=O)OC.CO; activation energy 71.0 ± 0.7 kcal/mol
3. COCC1OS1(=O)(O)OC; activation energy 78.0 ± 0.7 kcal/mol
4. C.COS(=O)(=O)OCC=O; activation energy 91.5 ± 2.1 kcal/mol
5. COS1(=O)(OC)OCCO1; activation energy 96.3 ± 0.8 kcal/mol